Calculated reaction energies (gas phase, electronic energies; products apart; machine-learned potential, ±0.6 kcal/mol)

Start: CN(/C=C/P)C(N)S
1. C/[N+](=C/CP)C(N)[S-]; energy change 14 kcal/mol  ([1,5] hydrogen shift)
2. CN/C=C/P.NC=S; energy change 7 kcal/mol
3. CN(C=S)/C=C/P.N; energy change 4 kcal/mol  (loss of ammonia)
4. C/N=C\CP.NC=S; energy change 7 kcal/mol
5. C/N=C/CP.N=CS; energy change 15 kcal/mol
6. C/N=C\CP.N=CS; energy change 18 kcal/mol
7. CN/C=C/P.N=CS; energy change 18 kcal/mol